Isomers by computed energy, kJ/mol (gas phase, electronic energies; best shapes found)

| isomer | energy |
|---|---|
| NOC1(Br)CCCC=C=C1O | 0 |
| C#CC(=O)C(Br)(CCC)ON | 12 ± 3 |
| [CH-]=C1[NH2+]OC(Br)(CCC)C1=O | 145 ± 3 |

---

| isomer | energy |
|---|---|
| O=C1C=CC=N1 | 0 |
| [O-]C1=CC=C=[NH+]1 | 126 ± 9 |
| N#C/C=C\[C]O | 214 ± 9 |
| OC1=CC=C=N1 | 268 ± 9 |
| OC1=NC#CC1 | 375 ± 9 |

---

| isomer | energy |
|---|---|
| CC(=O)c1cnc(C)n1C | 0 |
| CC(=O)c1c[n+](C)[c-]n1C | 151 ± 3 |
| C/N=C1\C=C(C(C)=O)N1C | 250 ± 3 |
| CC1=C2C(O1)N(C)[C]N2C | 426 ± 3 |

---

| isomer | energy |
|---|---|
| C[C@@H]1[C@H](C)NN[C@@H]1C | 0 |
| C/C=N\NC(C)CC | 22 ± 2 |
| C/C=N/NC(C)CC | 22 ± 2 |

---

| isomer | energy |
|---|---|
| COC1=C(NCBr)NCC1=O | 0 |
| C/N=C(/NCBr)C(=C=O)OC | 158 ± 3 |
| COC(=C=O)C1(NCBr)CN1 | 211 ± 3 |

---

| isomer | energy |
|---|---|
| C=C1NCC(OC)N1 | 0 |
| C=C=NC(CN)OC | 87 ± 2 |
| CO[C@@H]1N[C]C[C@@H]1N | 130 ± 2 |
| C#CNC(CN)OC | 148 ± 2 |
| COC1CNC[C]N1 | 164 ± 2 |